Lowest calculated barriers found (gas phase, electronic energies; machine-learned potential, ±0.6 kcal/mol)

C=C=C(N)C#CC(C)Br
* C#CC(N)=C=CC(C)Br, barrier 52.8 kcal/mol; ΔE -1.0 kcal/mol
* C=[C-]C([NH3+])=C=C=C(C)Br, barrier 62.0 kcal/mol; ΔE 56.3 kcal/mol
* C=CC(N)=C=C1CC1Br, barrier 63.2 kcal/mol; ΔE 3.2 kcal/mol